Easiest computed reactions found for CS/C=C/CCl, by partner (gas phase, no zero-point energy; relative to separate molecules; closed-shell steps only; from a machine-learned potential, ±0.7 kcal/mol)

methyl vinyl ether: CO[C@H](C)[C@@H](/C=C\Cl)SC, barrier 37.1 kcal/mol, ΔE -20.9 kcal/mol
isoprene: CS[C@H]1CC(C)=CC[C@@H]1CCl, barrier 22.9 kcal/mol, ΔE -44.3 kcal/mol
hydrogen chloride: CSC(Cl)CCCl, barrier 24.4 kcal/mol, ΔE -19.2 kcal/mol
1,3-butadiene: CS[C@H]1CC=CC[C@@H]1CCl, barrier 21.0 kcal/mol, ΔE -43.4 kcal/mol
hydrazine: CSC(CCCl)NN, barrier 44.6 kcal/mol, ΔE -22.5 kcal/mol